Lowest calculated barriers found (electronic energies, gas phase; reactants and products apart; closed-shell steps only; ±0.03 eV)

# CC(C)C(N)C(O)=C=O
1. CC1(C)[C@H](N)[C@]1(O)C=O; Ea = 1.81 eV, reaction energy -0.27 eV
2. CC(C)C=N.OC#CO; Ea = 2.39 eV, reaction energy 2.35 eV
3. CC(C)C(N)C=O.[C-]#[O+]; Ea = 2.57 eV, reaction energy -0.77 eV  (loss of carbon monoxide)
4. C[C@H]1CC(O)=C(O)[C@H]1N; Ea = 2.88 eV, reaction energy -0.88 eV
5. CCC.N=CC(O)=C=O; Ea = 4.41 eV, reaction energy 0.57 eV


# C1=C[C@H]2N[C@H]2S1.C1CC2(C1)CN2
1. C1CC2(C1)CN2[C@@H]1CS[C@@H]2N[C@@H]21; Ea = 2.30 eV, reaction energy -0.79 eV  (addition)


# C#CC(N)CC(=C)CO
1. C#C.C=C1COC(N)C1; Ea = 2.88 eV, reaction energy 0.49 eV  (loss of acetylene)
2. C#CC(N)CC=C.C=O; Ea = 3.99 eV, reaction energy 0.92 eV  (loss of formaldehyde)


# N/N=C(/N)[C-]1C2=C[NH+]21
1. N=CC#C/C(N)=N\N; Ea = 0.42 eV, reaction energy -3.89 eV
2. C#CC(=N)/C(N)=N\N; Ea = 0.63 eV, reaction energy -3.78 eV